Calculated reactions, lowest barriers found (electronic energies, gas phase; ±0.5 kcal/mol)

{"reactant": "CO[C@@H]([O-])/C=C/[C@@H]1CO1", "reactions_kcal_mol": [{"product": "COC(C=O)/C=C\\C[O-]", "barrier": 18, "reaction_energy": -9}]}